Loss of hydrogen cyanide: 6 computed examples (gas phase, electronic energies; products apart; closed-shell steps only; ±2 kJ/mol)

reaction energy in kJ/mol
CCC1(C=N)CCCC=C1Cl | C#N.CCC1CCCC=C1Cl | 33
C=C=C(N=C)OC | C#N.CC#COC | 49
C=C(CF)OC=N | C#N.C=C(O)CF | 28
C=CN(C=N)C(=C)C | C#N.C=CN=C(C)C | 35
C=NO/C(O)=C/C | C#N.CCC(=O)O | -228
C=C(O)C(C)(C)CC=N | C#N.C=C(O)C(C)(C)C | 32